Easiest reactions found, calculated (gas phase, no zero-point energy; products apart)

Reactant: CC1=NC1(O)C#CF
Product: CC(=N)C(=O)C#CF
Barrier: 1.24 ± 0.09 eV
Reaction energy: -1.19 ± 0.02 eV

Reactant: CC1=NC1(O)C#CF
Product: CC1=NC(F)=C=C1O
Barrier: 1.62 ± 0.09 eV
Reaction energy: -0.49 ± 0.02 eV

Reactant: CC1=NC1(O)C#CF
Product: C/C=N/C(=O)C#CF
Barrier: 2.03 ± 0.02 eV
Reaction energy: -1.20 ± 0.02 eV

---

Reactant: CN1NC1C=N
Product: C/N=[NH+]/[CH-]C=N
Barrier: 1.77 ± 0.02 eV
Reaction energy: 0.05 ± 0.02 eV

Reactant: CN1NC1C=N
Product: C=NN/C=C\N
Barrier: 1.78 ± 0.02 eV
Reaction energy: -0.57 ± 0.02 eV

Reactant: CN1NC1C=N
Product: C=NC(N)C=N
Barrier: 2.52 ± 0.09 eV
Reaction energy: -1.22 ± 0.02 eV

Reactant: CN1NC1C=N
Product: CN1[C@H]2[C@H](N)N21
Barrier: 4.05 ± 0.02 eV
Reaction energy: 0.86 ± 0.02 eV

---

Reactant: CC(CN)C(=O)S
Product: CC(CN)C(O)=S
Barrier: 1.36 ± 0.02 eV
Reaction energy: 0.05 ± 0.02 eV

Reactant: CC(CN)C(=O)S
Product: CC1CNC1=O.S
Barrier: 1.98 ± 0.02 eV
Reaction energy: 0.63 ± 0.02 eV

Reactant: CC(CN)C(=O)S
Product: C/C=C(/O)S.C=N
Barrier: 2.12 ± 0.02 eV
Reaction energy: 1.76 ± 0.02 eV

Reactant: CC(CN)C(=O)S
Product: C/C(CN)=C(/O)S
Barrier: 2.16 ± 0.02 eV
Reaction energy: 0.55 ± 0.02 eV

Reactant: CC(CN)C(=O)S
Product: C[C@H]1CN[C@@]1(O)S
Barrier: 2.48 ± 0.02 eV
Reaction energy: 0.87 ± 0.02 eV

Reactant: CC(CN)C(=O)S
Product: CC(=C=O)CN.S
Barrier: 2.73 ± 0.02 eV
Reaction energy: 1.38 ± 0.02 eV

Reactant: CC(CN)C(=O)S
Product: CCCN.O=C=S
Barrier: 3.21 ± 0.02 eV
Reaction energy: -0.22 ± 0.02 eV

---

Reactant: CCOC/N=C(/C)CN
Product: C=NC(C)CN.CC=O
Barrier: 2.09 ± 0.03 eV
Reaction energy: 0.32 ± 0.03 eV

Reactant: CCOC/N=C(/C)CN
Product: C=C(CN)NCOCC
Barrier: 2.89 ± 0.03 eV
Reaction energy: 0.09 ± 0.03 eV

Reactant: CCOC/N=C(/C)CN
Product: C/C(CN)=N/CO.C=C
Barrier: 3.13 ± 0.03 eV
Reaction energy: 0.81 ± 0.03 eV

Reactant: CCOC/N=C(/C)CN
Product: CCOCN/C(C)=C/N
Barrier: 3.66 ± 0.03 eV
Reaction energy: 0.02 ± 0.03 eV